Computed barriers and reaction energies (gas phase, electronic energies; relative to separate molecules; closed-shell steps only; from a machine-learned potential, ±0.9 kcal/mol)

N=NC1=[N:3][S:4]1.NC(N)(S)[C:2]#[CH:1] → N=NC([N:3]1[CH:1]=[C:2]1C(N)(N)S)=[S:4] (two become one): broken N3–S4; formed C1–N3, C2–N3; Ea = 15 kcal/mol, reaction energy -17 kcal/mol

O=C(COC(F)(F)F)[CH2:1]c1ccc(Cl)c[cH:2]1 → O=C(COC(F)(F)F)/[CH:1]=C1\C=CC(Cl)=C[CH2:2]1 ([1,3] hydrogen shift): broken C1–H3; formed C2–H3; Ea = 90 kcal/mol, reaction energy 27 kcal/mol